Calculated reactions (electronic energies, gas phase; relative to separate molecules; closed-shell steps only)

Reactions of C=C1CCC(C)(ON)CC1
* C=C1CCC(=C)CC1.NO, Ea = 68.9 ± 0.7 kcal/mol


Reactions of C=CC(CN)C(=C)N
* C=C(N)/C=C/C.C=N, Ea = 46.0 ± 0.6 kcal/mol
* C=C(N)/C=C\C.C=N, Ea = 53.8 ± 0.6 kcal/mol
* C[C@H]1CC(=N)[C@H]1CN, Ea = 57.1 ± 0.6 kcal/mol
* C=CC(=C)C(=C)N.N, Ea = 57.8 ± 0.6 kcal/mol
* NC[C@H]1[C@H]2CC[C@@]12N, Ea = 61.7 ± 2.1 kcal/mol
* C=CC(CN)C(C)=N, Ea = 64.0 ± 0.6 kcal/mol
* N=C1CCCC1CN, Ea = 68.5 ± 2.1 kcal/mol


Reactions of N#CSC1=NOCC1
* N#CN1OCCC1=S, Ea = 50.5 ± 0.6 kcal/mol
* N#CSC1=CC[OH+][N-]1, Ea = 71.5 ± 0.6 kcal/mol
* C/C=C(\N=O)SC#N, Ea = 77.2 ± 0.6 kcal/mol
* N#CSN1[C]CCO1, Ea = 79.2 ± 0.6 kcal/mol
* C=CC(N=O)SC#N, Ea = 84.0 ± 0.6 kcal/mol
* N#CS[C@]12C[C@H]1ON2, Ea = 94.6 ± 0.6 kcal/mol


Reactions of CN1[C@H](F)[C@]1(C)Cl
* C/N=C/C(C)(F)Cl, Ea = 55.3 ± 0.5 kcal/mol
* C/N=C(\F)C(C)Cl, Ea = 59.5 ± 2.1 kcal/mol
* C=NC(C)(Cl)CF, Ea = 60.4 ± 0.5 kcal/mol


Reactions of C#[N+][O-].c1cc[nH]c1
* C1=C[C@H]2C=NO[C@H]2N1, Ea = 17.2 ± 0.6 kcal/mol
* O/N=C\n1cccc1, Ea = 26.0 ± 0.6 kcal/mol
* [O-][N+]1=C[C@H]2C=C[C@@H]1N2, Ea = 31.7 ± 0.6 kcal/mol


Reactions of N#CCCC(=O)SCC1CC1
* C=C1CC1.N#CCCC(O)=S, Ea = 64.8 ± 0.8 kcal/mol
* N#CCC=C=O.SCC1CC1, Ea = 68.2 ± 0.8 kcal/mol
* C=C(C)CSC(=O)CCC#N, Ea = 71.5 ± 2.1 kcal/mol
* CC/C=C/SC(=O)CCC#N, Ea = 75.8 ± 2.1 kcal/mol
* N=C1CC1C(=O)SCC1CC1, Ea = 96.8 ± 2.1 kcal/mol


Reactions of CC(C[BH2-][N+]12OCC1C2N)NF
* CC(C[BH-]1OCC2C(N)[NH+]12)NF, Ea = 34.3 ± 0.8 kcal/mol


Reactions of C=C1NCC1=S.CCSC(O)F
* CC1=[NH+]CC1=S.CCSC([O-])F, Ea = 19.9 ± 0.9 kcal/mol
* OC(F)SCCCC1=C(S)CN1, Ea = 47.1 ± 0.8 kcal/mol
* CCS[C@H](F)OC[C@H]1NCC1=S, Ea = 58.8 ± 0.8 kcal/mol
* OC(F)SCCCC1=C([S-])C[NH2+]1, Ea = 67.3 ± 0.9 kcal/mol


Reactions of C=[N+](C)[O-].CCc1ccc[nH]1
* CN(O)CCCc1ccc[nH]1, Ea = 45.1 ± 0.8 kcal/mol


Reactions of CC(=O)O.CCc1ccc[nH]1
* CCC1=CC(OC(C)=O)CN1, Ea = 34.1 ± 0.8 kcal/mol
* CC[C@H]1NC=C[C@@H]1OC(C)=O, Ea = 38.3 ± 0.8 kcal/mol
* CC[C@]12C=C[C@H](N1)[C@@](C)(O)O2, Ea = 38.9 ± 0.8 kcal/mol
* CC[C@]12C=C[C@H](N1)O[C@]2(C)O, Ea = 39.5 ± 0.8 kcal/mol
* CCC1=NC=CC1C(C)(O)O, Ea = 48.1 ± 0.8 kcal/mol
* CC[C@H]1C=C[C@H](CC(=O)O)N1, Ea = 60.9 ± 0.8 kcal/mol


Reactions of CC(Cl)=C=O.O=C1OSC2=C1N2
* C/C(Cl)=C(\[O-])C12[NH+]=C1SOC2=O, Ea = 3.7 ± 0.9 kcal/mol


Reactions of C=CCC(C)Cl.NOC1(S)CO1
* C[C@@H](C[C@H](C)Cl)S[C@]1(ON)CO1, Ea = 41.4 ± 0.9 kcal/mol